Calculated reactions, lowest barriers found (gas phase, electronic energies; reactants and products apart; closed-shell steps only)

C/C(CO)=C(/C#N)CO
* C=C(C#N)C(=C)CO.O, ΔE = 9.9 ± 0.6 kcal/mol, barrier 58.7 ± 0.6 kcal/mol
* C/C(=C\O)C(=C=N)CO, ΔE = 21.9 ± 0.6 kcal/mol, barrier 60.2 ± 0.6 kcal/mol
* C=O.CC(=C=C=N)CO, ΔE = 55.9 ± 0.6 kcal/mol, barrier 61.0 ± 0.6 kcal/mol
* C[C@H]1[C@@H](O)[C@]1(C#N)CO, ΔE = 7.2 ± 0.6 kcal/mol, barrier 65.3 ± 0.7 kcal/mol
* C/C(CO)=C1\COC1=N, ΔE = 12.0 ± 0.6 kcal/mol, barrier 81.0 ± 0.7 kcal/mol
* C/C(=C/C#N)CO.C=O, ΔE = 17.6 ± 0.6 kcal/mol, barrier 86.0 ± 0.6 kcal/mol
* C/C=C(/C#N)CO.C=O, ΔE = 20.6 ± 0.6 kcal/mol, barrier 97.2 ± 0.6 kcal/mol


CC1=[O+]C[SiH-]C1C
* C=[SiH]C(C)C(C)=O, ΔE = -24.3 ± 0.5 kcal/mol, barrier 11.6 ± 0.5 kcal/mol


BC(C)(C)/C(CC)=N/N=C
* C=N[N+]1=C(CC)C(C)[BH-]1C, ΔE = -22.2 ± 0.7 kcal/mol, barrier 40.4 ± 0.7 kcal/mol
* C=[N+]1[BH2-]C(C)(C)[C@H]2[C@@H](C)N21, ΔE = -6.1 ± 0.7 kcal/mol, barrier 75.0 ± 2.1 kcal/mol
* CCC1(/N=N/C)BC1(C)C, ΔE = 18.7 ± 0.7 kcal/mol, barrier 84.6 ± 0.7 kcal/mol


CNC(OC)C1(C)CNC1
* C/N=C\C1(C)CNC1.CO, ΔE = 16.6 ± 0.7 kcal/mol, barrier 55.4 ± 0.7 kcal/mol
* C/N=C/C1(C)CNC1.CO, ΔE = 12.2 ± 0.7 kcal/mol, barrier 55.5 ± 0.8 kcal/mol
* C.CNC(=O)C1(C)CNC1, ΔE = -23.8 ± 0.7 kcal/mol, barrier 95.9 ± 0.8 kcal/mol


C/C(O)=C(/N)F.F[C@H]1C(Cl)[C@@H]1F
* C[C@](O)([C@@H]1[C@@H](F)[C@H]1Cl)C(N)(F)F, ΔE = -42.3 ± 0.8 kcal/mol, barrier 70.5 ± 0.8 kcal/mol


CCC(O)(C=O)N(C)SC
* CCC(=O)C=O.CNSC, ΔE = 16.2 ± 0.7 kcal/mol, barrier 43.8 ± 0.7 kcal/mol
* C=NSC.CC/C(O)=C/O, ΔE = 24.9 ± 0.7 kcal/mol, barrier 54.0 ± 0.7 kcal/mol
* C/C=C(/C=O)N(C)SC.O, ΔE = 14.0 ± 0.7 kcal/mol, barrier 64.8 ± 0.7 kcal/mol
* CCC(=C=O)N(C)SC.O, ΔE = 24.9 ± 0.7 kcal/mol, barrier 70.9 ± 0.7 kcal/mol
* CC.CSN(C)C(=O)C=O, ΔE = 4.9 ± 0.7 kcal/mol, barrier 85.5 ± 0.7 kcal/mol


C[C@]1([C@@H](F)CON)CO1
* C[C@@]1(O)CNOC[C@@H]1F, ΔE = -31.0 ± 0.6 kcal/mol, barrier 56.8 ± 0.6 kcal/mol
* C[C@H](C=O)[C@@H](F)CON, ΔE = -19.0 ± 0.6 kcal/mol, barrier 57.1 ± 2.1 kcal/mol
* C=C(CO)C(F)CON, ΔE = -6.2 ± 0.6 kcal/mol, barrier 64.1 ± 0.6 kcal/mol
* C/C(CO)=C(/F)CON, ΔE = -7.8 ± 0.6 kcal/mol, barrier 66.1 ± 0.6 kcal/mol


C=C(C)C(C)(CN)OC
* C=N.COC(C)=C(C)C, ΔE = 20.7 ± 0.6 kcal/mol, barrier 50.4 ± 0.6 kcal/mol
* C=C(C)C(C)(N)COC, ΔE = -1.3 ± 0.6 kcal/mol, barrier 81.8 ± 0.6 kcal/mol
* C=C(C)C(N)(CC)OC, ΔE = -6.8 ± 0.6 kcal/mol, barrier 108.0 ± 0.6 kcal/mol


NCC(=C=NC=O)CS
* NCC1([C]NC=O)CS1, ΔE = 15.0 ± 0.7 kcal/mol, barrier 36.6 ± 0.7 kcal/mol
* NCC(=C=[NH+]C=O)C[S-], ΔE = 36.7 ± 0.7 kcal/mol, barrier 38.4 ± 0.7 kcal/mol
* C=N.O=CNC#CCS, ΔE = 28.4 ± 0.6 kcal/mol, barrier 43.9 ± 0.7 kcal/mol
* NCC1=C(/N=C\O)C1S, ΔE = 20.4 ± 0.6 kcal/mol, barrier 47.5 ± 0.7 kcal/mol
* NCC(C#[N+]C=O)C[S-], ΔE = 38.2 ± 2.1 kcal/mol, barrier 48.2 ± 0.6 kcal/mol
* NC1C(CS)=C1/N=C\O, ΔE = 15.5 ± 0.6 kcal/mol, barrier 48.2 ± 0.8 kcal/mol


CNOC(C)(F)CN
* C=C(CN)ONC.F, ΔE = 23.0 ± 0.6 kcal/mol, barrier 53.1 ± 0.6 kcal/mol
* C=N.CC(O)(F)CN, ΔE = -18.8 ± 0.6 kcal/mol, barrier 57.2 ± 0.6 kcal/mol
* C=C(F)CN.CNO, ΔE = 28.0 ± 0.6 kcal/mol, barrier 80.7 ± 0.6 kcal/mol


CS[C@]1(Br)S[C@H]2C[C@H]2[C@H]1S
* CS[C@]1(Br)S[C@H]2CS[C@@H]1C2, ΔE = -25.0 ± 0.7 kcal/mol, barrier 69.3 ± 0.7 kcal/mol
* CS[C@H](Br)S[C@H]1C[C@H]1C=S, ΔE = 13.5 ± 0.7 kcal/mol, barrier 75.6 ± 0.7 kcal/mol
* CS[C@]1(Br)SC=CC[C@H]1S, ΔE = -12.7 ± 0.7 kcal/mol, barrier 93.2 ± 0.7 kcal/mol


C=C(OC=S)C(C)N=N
* C/C=C(/C)OC=S.N#N, ΔE = -58.5 ± 0.6 kcal/mol, barrier 12.3 ± 0.6 kcal/mol
* C=C(OC[S-])C(C)[N+]#N, ΔE = 34.1 ± 2.1 kcal/mol, barrier 41.2 ± 2.1 kcal/mol
* C=C([O-])C(C)/N=[NH+]/C=S, ΔE = 21.2 ± 2.1 kcal/mol, barrier 54.7 ± 0.6 kcal/mol
* C#CC(C)N=N.O=CS, ΔE = 25.2 ± 0.6 kcal/mol, barrier 57.0 ± 0.7 kcal/mol
* C=CC(C)N=N.O=C=S, ΔE = -24.3 ± 0.6 kcal/mol, barrier 80.8 ± 0.6 kcal/mol